Easiest reactions found, calculated (gas phase, electronic energies; reactants and products apart; closed-shell steps only; from a machine-learned potential)

From Cl/C=C(\Br)N1CC=CS1
→ S=C[C@@H]1CN=C(Br)[C@@H]1Cl: barrier 1.49 ± 0.03 eV; reaction energy -0.95 ± 0.03 eV
→ ClC1SC=CCN=C1Br: barrier 1.85 ± 0.03 eV; reaction energy -0.68 ± 0.03 eV
→ S=CC/C=N/C(Br)=C/Cl: barrier 2.52 ± 0.09 eV; reaction energy -0.23 ± 0.03 eV
→ Cl/C=C/N1C=C[CH-][S+]1Br: barrier 2.83 ± 0.03 eV; reaction energy -0.16 ± 0.03 eV
→ S=C=CC/N=C(\Br)CCl: barrier 3.90 ± 0.03 eV; reaction energy -0.26 ± 0.03 eV
From C[SiH2]/C=N/P.O=C/C=C/CF
→ C[SiH2]/C=N/PO/C=C\CCF: barrier 1.48 ± 0.09 eV; reaction energy -1.33 ± 0.03 eV
From C/C=C(/C#N)C(C)F
→ C=C/C(C#N)=C/C.F: barrier 2.51 ± 0.03 eV; reaction energy 0.40 ± 0.02 eV
→ C=C/C(C#N)=C\C.F: barrier 2.74 ± 0.02 eV; reaction energy 0.47 ± 0.02 eV
→ CC(F)C1(C#N)CC1: barrier 2.98 ± 0.09 eV; reaction energy 0.25 ± 0.02 eV
→ CC[C@@]1(C#N)C[C@H]1F: barrier 3.45 ± 0.09 eV; reaction energy 0.48 ± 0.02 eV
→ C=CF.CC=C=C=N: barrier 3.55 ± 0.02 eV; reaction energy 2.87 ± 0.02 eV
→ C.C=C/C(C#N)=C/F: barrier 3.64 ± 0.02 eV; reaction energy 1.00 ± 0.02 eV
→ C.C=C/C(C#N)=C\F: barrier 3.80 ± 0.02 eV; reaction energy 0.95 ± 0.02 eV
→ C/C=C1/[C]NCC1F: barrier 3.93 ± 0.03 eV; reaction energy 1.61 ± 0.02 eV
From CCN(C)C(F)(F)S
→ CC[NH+](C)C(F)(F)[S-]: barrier 1.23 ± 0.03 eV; reaction energy 0.49 ± 0.02 eV
→ CCN(C)C(F)=S.F: barrier 1.27 ± 0.02 eV; reaction energy -0.15 ± 0.02 eV
→ C=C.CNC(F)(F)S: barrier 3.39 ± 0.02 eV; reaction energy 0.86 ± 0.02 eV
→ C/N=C(\F)S.CCF: barrier 3.88 ± 0.02 eV; reaction energy 0.67 ± 0.02 eV
From CSC(C)(O)CC(C)(C)C
→ C=C(CC(C)(C)C)SC.O: barrier 2.95 ± 0.03 eV; reaction energy 0.47 ± 0.03 eV
→ CC(C)(C)C.CSC(C)=O: barrier 3.66 ± 0.03 eV; reaction energy -0.08 ± 0.03 eV
→ CSCC(C)(O)C(C)(C)C: barrier 3.77 ± 0.09 eV; reaction energy -0.05 ± 0.03 eV
From CSC(=C=O)C(C)C
→ C=[S+]/C(=C/[O-])C(C)C: barrier 2.10 ± 0.03 eV; reaction energy 1.24 ± 0.03 eV
→ CS[C@@]1(C=O)C[C@@H]1C: barrier 2.45 ± 0.03 eV; reaction energy 0.22 ± 0.02 eV
→ C=S.CC(C)C#CO: barrier 2.80 ± 0.02 eV; reaction energy 2.53 ± 0.02 eV
→ C=CC.CSC#CO: barrier 3.00 ± 0.02 eV; reaction energy 2.59 ± 0.02 eV
→ C=S.CC(C)C=C=O: barrier 3.06 ± 0.02 eV; reaction energy 1.23 ± 0.02 eV